Easiest reactions found, calculated (gas phase, no zero-point energy; reactants and products apart; closed-shell steps only)

Reactant: COC(C)(C)/C(O)=C/C(N)O
Product: COC(C)(C)/C(O)=C/C=O.N
Barrier: 35 ± 1 kcal/mol
Reaction energy: 0 ± 1 kcal/mol

Reactant: COC(C)(C)/C(O)=C/C(N)O
Product: COC(C)(C)/C(O)=C/C=N.O
Barrier: 49 ± 1 kcal/mol
Reaction energy: 9 ± 1 kcal/mol

Reactant: COC(C)(C)/C(O)=C/C(N)O
Product: COC(C)(C)/C(O)=[C-]/C([NH3+])O
Barrier: 76 ± 1 kcal/mol
Reaction energy: 71 ± 1 kcal/mol


Reactant: C=C(NC)C(C)(C)C(=O)O
Product: C/N=C1\CC(O)(O)C1(C)C
Barrier: 63 ± 1 kcal/mol
Reaction energy: 23 ± 1 kcal/mol

Reactant: C=C(NC)C(C)(C)C(=O)O
Product: C=C(NC)C(C)C.O=C=O
Barrier: 76 ± 1 kcal/mol
Reaction energy: -4 ± 1 kcal/mol


Reactant: O=N[C@H]1SC(=O)[C@@H]1C#CC=S
Product: O=[NH+]C1SC(=O)C1=C=C=C[S-]
Barrier: 38 ± 1 kcal/mol
Reaction energy: 15 ± 2 kcal/mol

Reactant: O=N[C@H]1SC(=O)[C@@H]1C#CC=S
Product: O=C=S.O=N/C=C/C#CC=S
Barrier: 47 ± 2 kcal/mol
Reaction energy: -7 ± 1 kcal/mol

Reactant: O=N[C@H]1SC(=O)[C@@H]1C#CC=S
Product: O=C=C(C#CC=S)C(S)N=O
Barrier: 59 ± 1 kcal/mol
Reaction energy: 13 ± 1 kcal/mol


Reactant: BrCN1NC2=C1S2.C=C(S)C(=O)O
Product: OC(O)=C1C[C@]23NN(CBr)[C@@]2(S1)S3
Barrier: -3 ± 1 kcal/mol
Reaction energy: -75 ± 1 kcal/mol

Reactant: BrCN1NC2=C1S2.C=C(S)C(=O)O
Product: O=C(O)C(=S)C[C@]12S[C@H]1NN2CBr
Barrier: 0 ± 1 kcal/mol
Reaction energy: -88 ± 1 kcal/mol

Reactant: BrCN1NC2=C1S2.C=C(S)C(=O)O
Product: C[C@](S)(C(=O)O)[C@]12SC1=NN2CBr
Barrier: 31 ± 1 kcal/mol
Reaction energy: -46 ± 1 kcal/mol


Reactant: C=C1CCN(O[SiH2]O)C=N1
Product: C=C1CCN2O[SiH2]OC2N1
Barrier: 48 ± 1 kcal/mol
Reaction energy: 4 ± 1 kcal/mol

Reactant: C=C1CCN(O[SiH2]O)C=N1
Product: C=C1CC=NC=N1.O[SiH2]O
Barrier: 59 ± 1 kcal/mol
Reaction energy: -21 ± 1 kcal/mol

Reactant: C=C1CCN(O[SiH2]O)C=N1
Product: C=C1CCN=C=N1.O[SiH2]O
Barrier: 82 ± 1 kcal/mol
Reaction energy: 10 ± 1 kcal/mol

Reactant: C=C1CCN(O[SiH2]O)C=N1
Product: C=NC(=C)C/C=N/O[SiH2]O
Barrier: 89 ± 1 kcal/mol
Reaction energy: 16 ± 1 kcal/mol


Reactant: C#CC(=C)C(N)(F)OC
Product: C#C/C(C)=C(\N)F.C=O
Barrier: 48 ± 1 kcal/mol
Reaction energy: 14 ± 1 kcal/mol

Reactant: C#CC(=C)C(N)(F)OC
Product: C#C/C(C)=C(/N)F.C=O
Barrier: 52 ± 1 kcal/mol
Reaction energy: 17 ± 1 kcal/mol

Reactant: C#CC(=C)C(N)(F)OC
Product: C#CC(=C)C(=N)F.CO
Barrier: 60 ± 1 kcal/mol
Reaction energy: 17 ± 1 kcal/mol

Reactant: C#CC(=C)C(N)(F)OC
Product: C=C1COC(N)(F)C1=C
Barrier: 64 ± 2 kcal/mol
Reaction energy: -33 ± 1 kcal/mol


Reactant: C=NC(C)C1=C(O)CC=N1
Product: C=NC(C)C1=NCC=C1O
Barrier: 39 ± 1 kcal/mol
Reaction energy: -3 ± 1 kcal/mol

Reactant: C=NC(C)C1=C(O)CC=N1
Product: C#N.C/C=C1\N=CCC1O
Barrier: 52 ± 1 kcal/mol
Reaction energy: 9 ± 1 kcal/mol

Reactant: C=NC(C)C1=C(O)CC=N1
Product: C.C=N/C=C1/N=CCC1=O
Barrier: 76 ± 1 kcal/mol
Reaction energy: 13 ± 1 kcal/mol

Reactant: C=NC(C)C1=C(O)CC=N1
Product: C=NC(C)C(=C=O)/N=C\C
Barrier: 94 ± 1 kcal/mol
Reaction energy: 23 ± 1 kcal/mol

Reactant: C=NC(C)C1=C(O)CC=N1
Product: C=NC(C)C1=NCCC1=O
Barrier: 97 ± 1 kcal/mol
Reaction energy: -6 ± 1 kcal/mol


Reactant: O=P(O)(O)OCOC(F)(F)F
Product: O=P([O-])(O)[OH+]COC(F)(F)F
Barrier: 47 ± 1 kcal/mol
Reaction energy: 32 ± 1 kcal/mol

Reactant: O=P(O)(O)OCOC(F)(F)F
Product: O=P([O-])([OH2+])OCOC(F)(F)F
Barrier: 48 ± 1 kcal/mol
Reaction energy: 32 ± 1 kcal/mol

Reactant: O=P(O)(O)OCOC(F)(F)F
Product: C=O.O=P(O)(O)OC(F)(F)F
Barrier: 63 ± 1 kcal/mol
Reaction energy: 20 ± 1 kcal/mol

Reactant: O=P(O)(O)OCOC(F)(F)F
Product: OP1(O)(O)OC1OC(F)(F)F
Barrier: 64 ± 1 kcal/mol
Reaction energy: 42 ± 1 kcal/mol